Calculated reactions, lowest barriers found (gas phase, no zero-point energy; reactants and products apart; closed-shell steps only)

BrC#CC1CN1.OC#COC=S

| product | barrier (kJ/mol) | reaction energy (kJ/mol) | kind |
|---|---|---|---|
| O=C=C(OC=S)/C(=C/Br)C1CN1 | 67 ± 4 | -332 ± 4 | addition |
| O=C=C(OC=S)/C(Br)=C/C1CN1 | 77 ± 4 | -349 ± 4 | addition |
| OC#COC(S)C(Br)=C=C1CN1 | 125 ± 4 | -57 ± 4 | addition |

C[C@]12OCC[C@H](C[C@@H]1O)O2

| product | barrier (kJ/mol) | reaction energy (kJ/mol) | kind |
|---|---|---|---|
| C[C@@]12C=C[C@@H](CCO1)O2.O | 312 ± 2 | +68 ± 2 | loss of water |
| C[C@]1(O)OCC=CC[C@@H]1O | 322 ± 2 | +37 ± 2 |  |
| C[C@H](O)[C@@]1(C)OC=CCO1 | 471 ± 2 | +50 ± 2 |  |

C1=NC12CS2.C1=NN2CC2C1

| product | barrier (kJ/mol) | reaction energy (kJ/mol) | kind |
|---|---|---|---|
| C1=CN([C@H]2N[C@@]23CS3)N2C[C@@H]12 | 118 ± 3 | -104 ± 3 | addition |

COC1=C[C@H]2C[C@@H]1O2

| product | barrier (kJ/mol) | reaction energy (kJ/mol) | kind |
|---|---|---|---|
| CO[C@@]12C=CC[C@@H]1O2 | 108 ± 2 | -98 ± 1 | [1,3] shift of a group |
| COC1=CC[C@H]2O[C@@H]12 | 145 ± 8 | -93 ± 1 | [1,3] shift of a group |